Calculated relative energies of isomers, kcal/mol (gas phase, electronic energies; best shapes found; from a machine-learned potential, ±0.5 kcal/mol)

| isomer | energy |
|---|---|
| C=C(CC)C1=CCC(C)C1=C | 0 |
| C=C=C1C(CC)=CCC1CC | 12 |
| C=C=C(C(=C)CC)C(=C)CC | 32 |